Computed reactions and their energies (gas phase, electronic energies; products apart; from a machine-learned potential, ±1.7 kJ/mol)

Start: C=CCC(O)(CC)C(=C)C
  C=C(C)C(=O)CC.C=CC   energy change 31 kJ/mol
  C=C/C=C(\CC)C(=C)C.O   energy change 29 kJ/mol
  C=CCC(=O)C(=C)C.CC   energy change 37 kJ/mol